Calculated reaction energies (gas phase, no zero-point energy; products apart; closed-shell steps only; machine-learned potential, ±2 kJ/mol)

C=C(C)C#C[CH2:1]/C=[N:2]/C → C=C(C)C#C/[CH:1]=C\[NH:2]C ([1,3] hydrogen shift): broken C1-H3; formed N2-H3; ΔE -14 kJ/mol


CC[CH:1]=C=[CH:2][CH:3](C)[NH2:4] → CC[CH2:1]C#[CH:2].C[CH:3]=[NH:4] (fragmentation): broken C2-C3, N4-H5; formed C1-H5; ΔE 84 kJ/mol

CC[CH:1]=C=[CH:2][CH:3](N)[CH3:4] → CC[CH2:1]C#[CH:2].N[CH:3]=[CH2:4] (fragmentation): broken C2-C3, C4-H5; formed C1-H5; ΔE 97 kJ/mol

CCC=C=[CH:1]C(C)[NH2:2] → CCC=C=[C-:1]C(C)[NH3+:2] ([1,3] hydrogen shift): broken C1-H3; formed N2-H3; ΔE 242 kJ/mol

CCC=C=[CH:1][CH:2](C)[NH2:3] → CCC=C=[CH2:1].C[CH:2]=[NH:3] (fragmentation): broken C1-C2, N3-H4; formed C1-H4; ΔE 82 kJ/mol


C=C1C(=[NH2+])[BH2-][O:1][CH:2]1[NH2:3] → C=C(C(=[NH2+])[BH2-][OH:1])[CH:2]=[NH:3] (rearrangement): broken O1-C2, N3-H4; formed O1-H4; ΔE 27 kJ/mol


N#[C:1][O:2]C#[C:3]CO → N#[C:1][C:3](=C=[O:2])CO ([1,3] shift of a group): broken C1-O2; formed C1-C3; ΔE -246 kJ/mol

N#CO[C:1]#C[CH2:2][OH:3] → N#CO[C:1](=C=[CH2:2])[OH:3] ([1,3] shift of a group): broken C2-O3; formed C1-O3; ΔE -79 kJ/mol

N#CO[C:1]#[C:2]C[OH:3] → N#CO/[CH:1]=[C:2]1\C[O:3]1 (rearrangement): broken O3-H4; formed C1-H4, C2-O3; ΔE -37 kJ/mol